Lowest calculated barriers found (electronic energies, gas phase; closed-shell steps only; machine-learned potential, ±3 kJ/mol)

reaction, reaction energy, barrier (kJ/mol)
CC#C/N=C\C=C/NC(C)=O>>CC(=O)NC1C=CN=C=C1C,36,151
CC#C/N=C\C=C/NC(C)=O>>CC#C/N=C\C[C]NC(C)=O,211,321
CC#C/N=C\C=C/NC(C)=O>>CC#CN[C]/C=C\NC(C)=O,178,356
C=C/C=N\c1ccc(C(F)(F)F)cc1>>FC(F)(F)C1=CCC2=CC1C=CC=N2,199,397